Isomers, calculated energies in kcal/mol (gas phase, no zero-point energy; best shapes found; machine-learned potential, ±0.7 kcal/mol)

C=C1C(/C(F)=N\C=N)N1C  0.0
C=C1CN1C/C(F)=N\C=N  1.5
C=C1[C@H]2N1C[C@@]2(F)/N=C\N  7.9